Easiest reactions found, calculated (electronic energies, gas phase; products apart, ions in contact; closed-shell steps only)

**C[C@@H]1C=N[C@@](C)(C=O)O1**
* CC1=CN2[C@@H](O)[C@@]2(C)O1, barrier 2.08 ± 0.03 eV   ΔE = 1.01 ± 0.03 eV
* CC(=O)C/N=C(/C)C=O, barrier 2.51 ± 0.03 eV   ΔE = 0.20 ± 0.03 eV
* C=C(C=O)/N=C\C(C)O, barrier 2.73 ± 0.03 eV   ΔE = 0.59 ± 0.03 eV
* CC(=C=O)/N=C\C(C)O, barrier 3.05 ± 0.03 eV   ΔE = 0.98 ± 0.03 eV
* C=C/C=N\C(C)(O)C=O, barrier 3.12 ± 0.03 eV   ΔE = 0.57 ± 0.03 eV
* [C-]#[N+]C(C)(C=O)OCC, barrier 3.39 ± 0.03 eV   ΔE = 1.11 ± 0.03 eV


**C=C1CC(C)ON1**
* C=CC/C(C)=[NH+]\[O-], barrier 2.91 ± 0.02 eV   ΔE = 0.32 ± 0.02 eV
* C=C(/C=C/C)NO, barrier 3.44 ± 0.02 eV   ΔE = 0.31 ± 0.02 eV


**C=CC(N=C)NOC**
* C#N.C/C=C/NOC, barrier 1.84 ± 0.02 eV   ΔE = 0.05 ± 0.02 eV
* C=CC(=N)N=C.CO, barrier 2.73 ± 0.02 eV   ΔE = -1.17 ± 0.02 eV
* C=NC1CCN1OC, barrier 2.90 ± 0.03 eV   ΔE = 0.12 ± 0.02 eV
* C#C.C/N=C/NOC, barrier 3.09 ± 0.02 eV   ΔE = 1.40 ± 0.02 eV
* C=CC(N=C)NCO, barrier 3.86 ± 0.09 eV   ΔE = -1.71 ± 0.02 eV


**C[C@@H](F)[C@@](C)(O)S**
* CC(=S)C(C)F.O, barrier 1.73 ± 0.02 eV   ΔE = 0.54 ± 0.02 eV
* CC(=O)C(C)F.S, barrier 2.09 ± 0.02 eV   ΔE = 0.43 ± 0.02 eV
* C=CC(C)(O)S.F, barrier 2.57 ± 0.02 eV   ΔE = 0.73 ± 0.02 eV
* C=C(O)C(C)F.S, barrier 2.67 ± 0.02 eV   ΔE = 0.92 ± 0.02 eV
* C=C(S)C(C)F.O, barrier 3.14 ± 0.02 eV   ΔE = 0.71 ± 0.02 eV
* C.CC(F)C(O)=S, barrier 3.85 ± 0.09 eV   ΔE = 0.41 ± 0.02 eV


**CC(N)(CN)CN=O**
* C=NO.CC(=N)CN, barrier 1.32 ± 0.02 eV   ΔE = 0.18 ± 0.02 eV
* CC(N)(/C=[NH+]/[O-])CN, barrier 2.19 ± 0.02 eV   ΔE = -0.26 ± 0.02 eV
* CC(N)(/C=N/O)CN, barrier 2.72 ± 0.02 eV   ΔE = -0.63 ± 0.02 eV
* CC(N)(/C=N\O)CN, barrier 2.77 ± 0.02 eV   ΔE = -0.58 ± 0.02 eV
* C=C(CN)CN=O.N, barrier 3.38 ± 0.02 eV   ΔE = 0.82 ± 0.02 eV
* CC1(N)CNONC1, barrier 3.77 ± 0.09 eV   ΔE = 0.68 ± 0.02 eV


**COC/C(=C\CN)OC**
* C=C(CCN)OC.C=O, barrier 2.15 ± 0.03 eV   ΔE = 0.23 ± 0.03 eV
* C=C(/C=C/N)OC.CO, barrier 3.19 ± 0.03 eV   ΔE = 0.16 ± 0.03 eV
* COC[C@@H](OC)[C@H]1CN1, barrier 3.67 ± 0.03 eV   ΔE = 0.54 ± 0.03 eV
* C=C(COC)OC.C=N, barrier 4.33 ± 0.03 eV   ΔE = 0.86 ± 0.03 eV


**C=CC(N)=C=C(C)C1(S)CC1**
* C=CC(N)=C=C(C)C(=S)CC, barrier 2.49 ± 0.03 eV   ΔE = -0.64 ± 0.03 eV
* C/C(=C1/C(=N)C1C)C1(S)CC1, barrier 2.94 ± 0.04 eV   ΔE = 0.49 ± 0.03 eV
* C=C/C(N)=C\C(=C)C1(S)CC1, barrier 2.96 ± 0.03 eV   ΔE = -0.56 ± 0.03 eV
* C=CC(N)C#CC.SC1=CC1, barrier 3.42 ± 0.03 eV   ΔE = 2.45 ± 0.03 eV


**C=C(C)CC(Br)C(=C)C**
* C=C(C)CC/C(C)=C/Br, barrier 1.57 ± 0.03 eV   ΔE = 0.09 ± 0.03 eV
* Br.C=C(C)/C=C/C(=C)C, barrier 2.08 ± 0.03 eV   ΔE = 0.57 ± 0.03 eV
* C.C#CCC(Br)C(=C)C, barrier 4.86 ± 0.09 eV   ΔE = 1.56 ± 0.03 eV


**C/C(=C(/Br)C=O)N(P)S**
* C=C(/C(Br)=C\O)N(P)S, barrier 1.28 ± 0.03 eV   ΔE = 0.31 ± 0.03 eV
* C/C(C(Br)C=O)=[N+](/[PH-])S, barrier 1.45 ± 0.03 eV   ΔE = 0.73 ± 0.03 eV
* CC1(/C(Br)=C\O)PN1S, barrier 1.94 ± 0.03 eV   ΔE = 0.28 ± 0.03 eV
* CC1(/C(Br)=C/O)PN1S, barrier 2.74 ± 0.03 eV   ΔE = 0.31 ± 0.03 eV


**C#C[C@@H](CC)O[C@@H]1OO[C@H]1Cl**
* C#CC(CC)OC=O.O=CCl, barrier 1.17 ± 0.09 eV   ΔE = -3.39 ± 0.03 eV
* C=C=CCC.O=C1OOC1Cl, barrier 1.78 ± 0.03 eV   ΔE = -0.39 ± 0.03 eV


**CC(=S)C=C=NC(N)O**
* C/C([S-])=C/C#N.[NH2+]=CO, barrier 0.27 ± 0.03 eV   ΔE = -0.46 ± 0.03 eV
* CC(=S)CC#N.NC=O, barrier 0.66 ± 0.03 eV   ΔE = -0.80 ± 0.03 eV
* CC(=S)C=C=NC=O.N, barrier 1.73 ± 0.03 eV   ΔE = 0.44 ± 0.03 eV


**O=C=CC1=CCCC1**
* O=C1C=C2CCCC12, barrier 1.46 ± 0.01 eV   ΔE = 0.60 ± 0.02 eV
* OC1=CC12C=CCC2, barrier 3.36 ± 0.01 eV   ΔE = 1.93 ± 0.01 eV
* O=C/C=C1\C=CCC1, barrier 3.42 ± 0.02 eV   ΔE = -0.15 ± 0.01 eV
* O=C/C=C1/C[C@@H]2C[C@H]12, barrier 4.27 ± 0.01 eV   ΔE = 1.30 ± 0.01 eV